Isomers by computed energy, kJ/mol (gas phase, no zero-point energy; best shapes found; ±3 kJ/mol)

CC(C)=C1[C@H]2[C@@H](C)[C@@H](C)CP12  0
CC(C)=C=C1PC[C@H](C)[C@@H]1C  26
C=CC(C)CPC#CC(C)C  117